Addition, calculated reaction energy (gas phase, electronic energies; relative to separate molecules; closed-shell steps only; from a machine-learned potential, ±0.04 eV)

(reaction energy; eV)
C/C(O)=C(/O)P.N=CCOON>>CC(=O)[C@@](O)(P)[C@H](N)COON  -1.45
C/N=C1\CNO1.ClCSC1=CNO1>>CN[C@@]1([C@@]2(SCCl)C=NO2)CNO1  -1.05
ClC1=NNC1.N/C=C(\S)CO>>N=C[C@@](S)(CO)[C@]1(Cl)CNN1  -0.77
C1=CNCCC1.C=C=C(Br)C#N>>C=C=C(Br)C(=N)C1C=NCCC1  -0.71
C#CC(N)=C=C.OC1(O)CCC1>>C=C=C(N)C(=C)C1CC(O)(O)C1  -1.86
C=C(C)/N=C/N.NCCNO>>CC(CNCCNO)/N=C/N  -0.58